Computed reactions and barriers (gas phase, electronic energies; products apart; closed-shell steps only; ±2 kJ/mol)

O=C(CCF)[CH:1]([OH:2])[NH2:3] → O=C(CCF)[CH:1]=[O:2].[NH3:3] (loss of ammonia): broken C1–N3, O2–H4; formed N3–H4; activation energy 165 kJ/mol; energy change 70 kJ/mol

NC([OH:1])[C:2](CCF)=[O:3] → N[C@H]1[O:1][C@@:2]1(CCF)[OH:3] (rearrangement): broken O1–H4; formed O1–C2, O3–H4; activation energy 241 kJ/mol; energy change 73 kJ/mol

O=C(CCF)[CH:1]([OH:2])[NH2:3] → O=C(CCF)[CH:1]=[NH:3].[OH2:2] (loss of water): broken C1–O2, N3–H4; formed O2–H4; activation energy 253 kJ/mol; energy change 65 kJ/mol

NC(O)C(=O)[CH2:1][CH2:2][F:3] → NC(O)C(=O)[CH:1]=[CH2:2].[FH:3] (loss of hydrogen fluoride): broken C1–H4, C2–F3; formed F3–H4; activation energy 256 kJ/mol; energy change 50 kJ/mol

OC([C:1](CCF)=[O:2])[NH2:3] → O[C@H]1[C@:1](CCF)([OH:2])[NH:3]1 (rearrangement): broken N3–H4; formed C1–N3, O2–H4; activation energy 285 kJ/mol; energy change 93 kJ/mol

N[CH:1](O)C(CCF)=[O:2] → N/[C:1](O)=C(/CCF)[OH:2] ([1,3] hydrogen shift): broken C1–H3; formed O2–H3; activation energy 332 kJ/mol; energy change 36 kJ/mol

OC(C(=[O:1])[CH2:2][CH2:3][CH2:4]O)C(F)(F)F → OC(C([OH:1])=[CH2:2])C(F)(F)F.O[CH:4]=[CH2:3] (fragmentation): broken C2–C3, C4–H5; formed O1–H5; activation energy 275 kJ/mol; energy change 136 kJ/mol

O=[C:3]([CH:1](C(F)(F)F)[OH:2])[CH2:4]CCO → FC(F)(F)[CH:1]=[O:2].OCC[CH3:4].[O+]#[C-:3] (fragmentation): broken C1–C3, O2–H5, C3–C4; formed C4–H5; activation energy 315 kJ/mol; energy change 118 kJ/mol

O=C(C[CH2:1][CH2:2][OH:3])C(O)C(F)(F)F → O=C(C[CH3:1])C(O)C(F)(F)F.[CH2:2]=[O:3] (loss of formaldehyde): broken C1–C2, O3–H4; formed C1–H4; activation energy 401 kJ/mol; energy change 76 kJ/mol

O=[C:3](CCCO)[CH:1](C(F)(F)F)[OH:2] → FC(F)(F)[CH:1]=[O:2].O=[CH:3]CCCO (fragmentation): broken C1–C3, O2–H4; formed C3–H4; activation energy 452 kJ/mol; energy change 114 kJ/mol